Easiest reactions found, calculated (gas phase, electronic energies; relative to separate molecules; products apart, ions in contact; closed-shell steps only; machine-learned potential)

Start: CS(=O)(=O)COP([O-])(O)(O)F
- CS(=O)(=O)COP(=O)([O-])O.F: ΔE = -28.9 ± 0.8 kcal/mol   activation energy 2.0 ± 0.8 kcal/mol

* * *

Start: CC(C)(Br)C1=COC1
- C=C(C=O)C(C)(C)Br: ΔE = -24.6 ± 0.6 kcal/mol   activation energy 28.3 ± 0.6 kcal/mol

* * *

Start: C=N/C(C(=O)C(C)N)=C(\C)O
- C=N/C(C(C)=O)=C(/O)C(C)N: ΔE = +2.6 ± 0.8 kcal/mol   activation energy 4.8 ± 0.8 kcal/mol
- C[C@@H]1NCN=C([C@@H](C)O)C1=O: ΔE = -4.8 ± 0.8 kcal/mol   activation energy 76.6 ± 0.8 kcal/mol
- C[C@@H](O)C1=NCN[C@H](C)C1=O: ΔE = -5.2 ± 0.8 kcal/mol   activation energy 78.5 ± 0.8 kcal/mol

* * *

Start: C[C@@H]1C=C=C(Br)[C@H](Br)N1C
- C/C=C/C#CBr.C/N=C/Br: ΔE = +12.0 ± 0.7 kcal/mol   activation energy 40.2 ± 0.8 kcal/mol
- Br.CC1=CC#CC(Br)N1C: ΔE = +18.9 ± 0.7 kcal/mol   activation energy 56.1 ± 0.8 kcal/mol

* * *

Start: C=C1N[C@@H](C)[C@@]1(Cl)OCC
- CCOC1=C(CCl)NC1C: ΔE = +8.6 ± 0.7 kcal/mol   activation energy 41.6 ± 0.7 kcal/mol
- CC1=C(Cl)C(C)N1.CC=O: ΔE = +11.3 ± 0.7 kcal/mol   activation energy 60.3 ± 0.7 kcal/mol
- C=C1CCO[C@]1(Cl)[C@H](C)N: ΔE = -22.1 ± 0.7 kcal/mol   activation energy 79.6 ± 0.7 kcal/mol
- C=C=NC(C)[C-](Cl)[OH+]CC: ΔE = +75.5 ± 0.7 kcal/mol   activation energy 93.4 ± 0.7 kcal/mol

* * *

Start: CC1=NOCC1=O
- C=O.CC#N.[C-]#[O+]: ΔE = -6.9 ± 0.5 kcal/mol   activation energy 41.4 ± 0.5 kcal/mol
- CC(=N)C(=O)C=O: ΔE = -15.4 ± 0.5 kcal/mol   activation energy 54.6 ± 2.1 kcal/mol
- C/C(N=O)=C1/CO1: ΔE = +55.4 ± 0.5 kcal/mol   activation energy 71.3 ± 0.5 kcal/mol
- Cc1nocc1O: ΔE = -2.7 ± 0.5 kcal/mol   activation energy 74.7 ± 0.5 kcal/mol
- C=C1NOCC1=O: ΔE = +20.1 ± 0.5 kcal/mol   activation energy 80.6 ± 0.5 kcal/mol

* * *

Start: O=C[Si@@H]1N[C@@H]1F
- N=C[SiH](F)C=O: ΔE = -48.9 ± 0.4 kcal/mol   activation energy 23.3 ± 0.4 kcal/mol
- O/C=[Si-]/[NH+]=C/F: ΔE = +17.6 ± 0.4 kcal/mol   activation energy 50.9 ± 0.4 kcal/mol

* * *

Start: C=C(N)OCC.NC/C(S)=C/F
- CCOC(C)(N)S/C(=C\F)CN: ΔE = -17.1 ± 0.8 kcal/mol   activation energy 18.9 ± 0.8 kcal/mol
- CCOC(N)CS/C(=C\F)CN: ΔE = -13.9 ± 0.8 kcal/mol   activation energy 51.2 ± 0.8 kcal/mol

* * *

Start: CN[C@@H](N)[C@](C)(OC)ON
- COC(C)([O-])C(N)[NH+](C)N: ΔE = +2.8 ± 0.7 kcal/mol   activation energy 55.0 ± 0.8 kcal/mol
- C/N=C/C(C)(OC)ON.N: ΔE = +12.4 ± 0.7 kcal/mol   activation energy 59.9 ± 0.7 kcal/mol

* * *

Start: CCC1CN(OC)CCC1=O
- CCC1CN=CCC1=O.CO: ΔE = -17.2 ± 0.8 kcal/mol   activation energy 61.1 ± 0.8 kcal/mol
- C=C.CON1CC=C(O)CC1: ΔE = +37.0 ± 0.8 kcal/mol   activation energy 65.4 ± 0.8 kcal/mol
- CCC1CN(OC)CC=C1O: ΔE = +10.4 ± 0.8 kcal/mol   activation energy 75.6 ± 0.8 kcal/mol
- C=CN(CC(C=O)CC)OC: ΔE = +25.8 ± 0.8 kcal/mol   activation energy 78.9 ± 0.8 kcal/mol
- CCC(=C=O)CN(CC)OC: ΔE = +25.6 ± 0.8 kcal/mol   activation energy 92.3 ± 0.8 kcal/mol

* * *

Start: C=CC(N)CC.C[C@@H](N)[C@]12[CH-][S+]1O2
- CC/C(N)=C/C[C@@]1([C@@H](C)N)CSO1: ΔE = -34.0 ± 0.9 kcal/mol   activation energy 35.8 ± 0.9 kcal/mol
- CC[C@@H](N)CCN[C@H](C)[C@]12[CH-][S+]1O2: ΔE = -18.0 ± 0.9 kcal/mol   activation energy 53.1 ± 0.9 kcal/mol

* * *

Start: C=C(NN)C(N)(F)CC
- C=C(NN)C(=N)CC.F: ΔE = +16.1 ± 0.6 kcal/mol   activation energy 40.8 ± 0.6 kcal/mol
- C=C(NN)/C(N)=C/C.F: ΔE = +16.9 ± 0.6 kcal/mol   activation energy 47.7 ± 0.6 kcal/mol
- CCC(N)(F)/C(C)=N\N: ΔE = -9.0 ± 0.6 kcal/mol   activation energy 63.4 ± 0.6 kcal/mol
- C=C(NN)C(=N)F.CC: ΔE = +18.1 ± 0.6 kcal/mol   activation energy 105.2 ± 0.6 kcal/mol
- C=C=NN.CCC(N)F: ΔE = +31.3 ± 0.6 kcal/mol   activation energy 114.6 ± 0.7 kcal/mol